Easiest calculated reactions found for Cl[SiH2]c1ccco1, by partner (gas phase, electronic energies; reactants and products apart; from a machine-learned potential, ±0.6 kcal/mol)

| partner | products | barrier (kcal/mol) | reaction energy (kcal/mol) |
|---|---|---|---|
| diazomethane | C[SiH](Cl)c1ccco1.N#N | 14.7 | -83.9 |
| hydroxyborane | OBC1C=C([SiH2]Cl)OC1 | 26.3 | -13.2 |
| silane | [SiH3]C1([SiH2]Cl)C=CCO1 | 39.1 | -3.5 |
| hydrogen fluoride | F[SiH](Cl)c1ccco1.[H][H] | 28.7 | -30.3 |
| furan | Cl[SiH2][C@]12OC=C[C@H]1[C@@H]1C=C[C@H]2O1 | 31.4 | 6.1 |
| methanol | CO[SiH](Cl)c1ccco1.[H][H] | 26.9 | -23.0 |
| phosphaethene | Cl[SiH2][C@]12C=C[C@H](O1)PC2 | 8.8 | -16.7 |